Computed reactions, easiest found (electronic energies, gas phase; reactants and products apart; closed-shell steps only; from a machine-learned potential)

# CO[C@@H]1[C@@H](N)[C@@H]1C=O

| product | reaction energy (kJ/mol) | barrier (kJ/mol) | kind |
|---|---|---|---|
| COC(C=N)/C=C/O | -6 ± 2 | 212 ± 2 |  |
| COCC(C=N)C=O | -33 ± 2 | 292 ± 3 |  |


# O=C(Cl)CCF.O=C=C1C2CN12

| product | reaction energy (kJ/mol) | barrier (kJ/mol) | kind |
|---|---|---|---|
| O=C(O/C(Cl)=C\CF)[C@@H]1[C@@H]2CN12 | -121 ± 4 | 120 ± 4 | addition |
| O/C(O/C(Cl)=C\CF)=C1\C2CN12 | 12 ± 4 | 148 ± 4 | addition |
| C[C@@H]1C(=C=O)N1[C@H](CF)C(=O)Cl | -161 ± 4 | 167 ± 9 |  |


# O=C1NO[C@@H](O)[C@@H](O)[C@@H]1O

| product | reaction energy (kJ/mol) | barrier (kJ/mol) | kind |
|---|---|---|---|
| OC1=NO[C@@H](O)[C@@H](O)[C@@H]1O | 33 ± 3 | 199 ± 3 | [1,3] hydrogen shift |
| O=C[C@@H](O)[C@H](O)C(=O)NO | 11 ± 3 | 200 ± 3 |  |
| O=C(NO)C(O)/C(O)=C\O | 45 ± 3 | 321 ± 3 |  |
| O=CONC(=O)C(O)CO | -11 ± 3 | 365 ± 3 |  |


# CN(C=O)CN=O

| product | reaction energy (kJ/mol) | barrier (kJ/mol) | kind |
|---|---|---|---|
| CN1C=NOC1O | -58 ± 2 | 132 ± 2 |  |
| CN1C[NH+]([O-])C1=O | 81 ± 2 | 189 ± 9 |  |
| C=NC.O=CN=O | 171 ± 9 | 196 ± 9 |  |
| CO/C=N/CN=O | 80 ± 2 | 312 ± 2 | [1,3] shift of a group |
| C=NC=O.CN=O | 127 ± 2 | 316 ± 2 |  |


# CO[C@@H](OC(C)=C=N)[C@@H](C)Cl

| product | reaction energy (kJ/mol) | barrier (kJ/mol) | kind |
|---|---|---|---|
| CC(=O)C=N.CO/C=C(\C)Cl | -13 ± 3 | 186 ± 3 |  |
| CC#CN.COC(=O)C(C)Cl | -17 ± 3 | 216 ± 3 |  |
| C=CC(OC)OC(C)=C=N.Cl | 91 ± 3 | 253 ± 3 | loss of hydrogen chloride |
| CC(O)=C=N.CO/C=C(\C)Cl | 92 ± 3 | 263 ± 3 |  |


# CC1=N[C@@H](C)N(N)[C@H]1CO

| product | reaction energy (kJ/mol) | barrier (kJ/mol) | kind |
|---|---|---|---|
| C=O.CC1=CN(N)C(C)N1 | 132 ± 3 | 214 ± 3 | loss of formaldehyde |
| CC1=NC(C)N=C1CO.N | -77 ± 3 | 253 ± 3 | loss of ammonia |
| C=C1C(C)=NC(C)N1N.O | 20 ± 3 | 320 ± 3 | loss of water |


# CC(=O)NN1C=NO1

| product | reaction energy (kJ/mol) | barrier (kJ/mol) | kind |
|---|---|---|---|
| CC(=O)N/N=C/N=O | -117 ± 2 | 35 ± 2 | ring opening |
| CC(=O)/N=N\C=N/O | -87 ± 2 | 232 ± 2 |  |
| CC(=N)ON1C=NO1 | 119 ± 2 | 265 ± 3 | [3,3] sigmatropic shift |


# C/C=N\C#CC(O)NC

| product | reaction energy (kJ/mol) | barrier (kJ/mol) | kind |
|---|---|---|---|
| C/C=N\C#CC=O.CN | 52 ± 3 | 162 ± 3 | loss of methylamine |
| C/C=N\C#C/C=N\C.O | 29 ± 3 | 198 ± 3 | loss of water |
| C=CN=C=CC(O)NC | -36 ± 3 | 212 ± 3 | [1,5] hydrogen shift |
| CNC(C)N=C=C=CO | -8 ± 3 | 228 ± 3 | [1,5] shift of a group |